Substituent effects on [R]C=CCCl with hydroxylamine (addition), calculated (gas phase, electronic energies; relative to separate molecules; closed-shell steps only; lowest routes found; machine-learned potential, ±0.7 kcal/mol)

R = 4-methoxyphenyl: COc1ccc(/C=C/CCl)cc1.NO → COc1ccc(CC(CCl)NO)cc1

| R | barrier (kcal/mol) | reaction energy (kcal/mol) |
|---|---|---|
| trimethylsilyl | 42.7 | -23.7 |
| 2-oxopropyl | 43.6 | -23.1 |
| acetamido | 43.7 | -20.5 |
| chloro | 47.2 | -24.1 |
| 4-methoxyphenyl | 50.7 | -20.3 |